Loss of methanethiol, calculated barrier (electronic energies, gas phase; closed-shell steps only)

(barrier; kJ/mol)
C=C[C@H]1[C@@H](SC)[C@]1(O)S>>C=C/C=C\C(=O)S.CS  159 ± 3
CO[C@](Br)(SC)[C@H](C)O>>CO/C(Br)=C(\C)O.CS  296 ± 9
CS[C@](C)(S)[C@H](C)C#CCl>>CC(=S)C(C)C#CCl.CS  160 ± 3
CSC(C)C(C)(C)S>>C=CC(C)(C)S.CS  301 ± 3